Hydrogen shift: 12 computed examples (gas phase, electronic energies; closed-shell steps only)

barrier, reaction energy in kcal/mol
O=C1C(Br)=C(Cl)SCC1Cl → O=C1[C@@H](Br)C(Cl)=[S+][CH-][C@@H]1Cl: 55.0 ± 0.7, 37.6 ± 0.7
OB1S[C@@]2(Br)CCC[C@@H]12 → O[B-]1=C2CCCC2(Br)[SH+]1: 74.8 ± 0.7, 53.2 ± 0.6
C[C@@H]1CCON2CC=N[C@@H]12 → C[C-]1CCO[NH+]2CC=NC12: 79.2 ± 0.7, 77.9 ± 0.7
C1NC2(CC2)CO1 → [CH-]1CC12COC[NH2+]2: 74.7 ± 0.5, 71.7 ± 0.5
CS(=O)(=O)Cc1ccc(N)cc1 → CS(=O)(=O)CC1=CCC(=N)C=C1: 82.8 ± 0.8, 29.1 ± 0.8
CC1NCPC(Cl)=C1N=O → CC1[NH2+]CP=C(Cl)/C1=N\[O-]: 43.2 ± 0.7, 20.6 ± 0.7
CN1CCC(=O)N1C → CN1[CH-]CC(=O)[NH+]1C: 89.7 ± 0.6, 88.9 ± 0.6
Oc1ccccc1 → O=C1C=CC=CC1: 72.7 ± 0.3, 18.8 ± 0.3
C[C@@H]1NC[C@H](C)C(=O)N1 → CC1=C([O-])NC(C)[NH2+]C1: 64.4 ± 0.6, 52.6 ± 0.6
Nc1ccccc1 → N=C1C=CC=CC1: 81.0 ± 0.5, 27.6 ± 0.5
Nc1ccc(-c2ccccc2)cc1 → N=C1C=CC(c2ccccc2)=CC1: 81.1 ± 0.9, 27.9 ± 0.9
CN1CCC(=O)N1C → CN1CC=C([O-])[NH+]1C: 80.9 ± 0.6, 36.5 ± 0.6